Calculated reactions, lowest barriers found (electronic energies, gas phase; relative to the pair in contact; products in contact; ±2 kJ/mol)

Start: BrCc1ccccc1.C[O-]

| product | barrier (kJ/mol) | reaction energy (kJ/mol) | kind |
|---|---|---|---|
| Br[CH-]c1ccccc1.CO | 27 | -7 | hydrogen transfer between molecules |
| BrCc1cc[c-]cc1.CO | 53 | 51 | hydrogen transfer between molecules |

---

Start: C[O-].NCCBr

| product | barrier (kJ/mol) | reaction energy (kJ/mol) | kind |
|---|---|---|---|
| COCCN.[Br-] | 38 | -189 | substitution at carbon |
| CO.NC[CH-]Br | 41 | 39 | hydrogen transfer between molecules |
| C=CN.CO.[Br-] | 41 | -182 | loss of bromide |